Calculated reaction energies (gas phase, electronic energies; products apart; closed-shell steps only; machine-learned potential, ±0.09 eV)

NO/[C:2](=C\[CH3:1])C(=O)[N:3]=[O:4] → NO[C:2]1(C=[CH2:1])C(=O)[N:3]1[OH:4] (rearrangement): broken C1-H5; formed C2-N3, O4-H5; energy change 0.74 eV

C/C=[C:1](/C(N=O)=[O:4])[O:2][NH2:3] → CC=[C:1]=C(N=O)[OH:4].[O:2]=[NH:3] (fragmentation): broken C1-O2, N3-H5; formed O4-H5; energy change 1.79 eV